Calculated barriers (gas phase, no zero-point energy; relative to separate molecules; closed-shell steps only; machine-learned potential)

product, barrier (kcal/mol)

Reactions of C#CB/C(S)=C(/C)N
C=C=[BH-]C(=[SH+])C(C)=N	50.0 ± 0.6

Reactions of CC(=N)CC=O.CC(C)(Br)C=N
CC(C)(Br)/C=N\C(C)(N)CC=O	38.9 ± 0.9
C/C(CC=O)=N/C(N)C(C)(C)Br	46.4 ± 0.8

Reactions of CC#CC(S)(CC)CO
C=O.CC=C=C(S)CC	47.6 ± 0.6
CCC(=C=C(C)S)CO	49.6 ± 0.7
C/C=C1/SC1(CC)CO	57.0 ± 0.6
C=C.CC=C=C(S)CO	62.1 ± 0.6
CC#C/C(=C/O)CC.S	62.9 ± 2.1
CCC12COC(C)[C-]1[SH+]2	79.2 ± 0.6
CCC1(S)C=C(C)OC1	79.5 ± 0.6
CC#CC(=S)CC.CO	80.1 ± 0.6

Reactions of CO[C@@]1(C)CNCC[C@H]1O
CCNCC(C)(C=O)OC	97.2 ± 0.7